Computed reactions and their energies (gas phase, no zero-point energy; reactants and products apart; closed-shell steps only; ±0.7 kcal/mol)

From C=N[C@@]1(C)CC(=O)[C@H]1C
→ C/C=C1/CC(C)=NCO1: reaction energy -10.1 kcal/mol
→ C=C=O.C=N/C(C)=C\C: reaction energy 22.1 kcal/mol
→ C=CC(=O)C/C(C)=N\C: reaction energy -2.8 kcal/mol
→ C=C1OCN=C(C)C1C: reaction energy -8.7 kcal/mol
→ C=NC(=C)C/C(O)=C\C: reaction energy 7.0 kcal/mol
→ C=NC1(C)CC(O)=C1C: reaction energy 11.5 kcal/mol

---

From C1=CCC=C1.O=CCCCl
→ ClCC[C@@H]1O[C@H]2C=C[C@@H]1C2: reaction energy -10.7 kcal/mol
→ OC(CCCl)C1C=CC=C1: reaction energy -15.5 kcal/mol
→ O=C(CCCl)C1C=CCC1: reaction energy -25.4 kcal/mol
→ ClCCCOC1C=CC=C1: reaction energy -0.6 kcal/mol
→ O=C[C@@H](CCl)[C@H]1C=CCC1: reaction energy -18.4 kcal/mol
→ O=CC[C@@H](Cl)[C@@H]1C=CCC1: reaction energy -20.3 kcal/mol

---

From CS(=O)/C=C/COC(F)(F)F
→ C[S+](O)/[C-]=C/COC(F)(F)F: reaction energy 37.3 kcal/mol
→ [CH2-][S+](O)/C=C/COC(F)(F)F: reaction energy 30.8 kcal/mol
→ C[S+](O)/C=C/[CH-]OC(F)(F)F: reaction energy 20.4 kcal/mol
→ C=S(=O)=CCCOC(F)(F)F: reaction energy 43.5 kcal/mol
→ C=CCOC(F)(F)F.C=S=O: reaction energy 15.6 kcal/mol

---

From COc1ccc(CC=O)cc1.O=[O+][O-]
→ COC1=C[C@@H]2OOO[C@]2(CC=O)C=C1: reaction energy -26.3 kcal/mol
→ COc1ccc(CC(=O)OOO)cc1: reaction energy -65.4 kcal/mol
→ CO[C@@]12C=CC(CC=O)=C[C@@H]1OOO2: reaction energy -26.4 kcal/mol
→ COc1ccc(C(C=O)OOO)cc1: reaction energy -42.9 kcal/mol
→ COc1ccc(CC=O)c(OOO)c1: reaction energy -47.1 kcal/mol
→ COc1ccc(CC=O)cc1OOO: reaction energy -43.6 kcal/mol

---

From C[C@@H]1C[C@](C)(N)/C1=C\N
→ CC1=CC(C)/C1=C/N.N: reaction energy 20.2 kcal/mol

---

From C=P.Nc1ccc(CC=O)cc1
→ CPO/C=C\c1ccc(N)cc1: reaction energy -29.4 kcal/mol
→ NC1=CCC(CC=O)=CC1C=P: reaction energy 8.2 kcal/mol

---

From C/C(Cl)=C\[SiH3].C=C1SC(C)S1
→ C=C(Cl)[C@@H]([SiH3])[C@]1(C)S[C@H](C)S1: reaction energy -17.3 kcal/mol

---

From C#CC(C)=O.C=C/C=C/OC
→ COC1C=CCC(C(C)=O)=C1: reaction energy -60.6 kcal/mol